C[Si](C)(C)CBr with 5 partners: lowest computed barriers found (gas phase, electronic energies; reactants and products apart; closed-shell steps only; ±0.7 kcal/mol)

| partner | products | barrier (kcal/mol) | reaction energy (kcal/mol) |
|---|---|---|---|
| methyl vinyl ether | C=CC.CO[Si](C)(C)CBr | 84.5 | -26.8 |
| methylborane | CBC(Br)[Si](C)(C)C.[H][H] | 20.9 | -3.4 |
| boron trifluoride | CB(F)F.C[Si](C)(F)CBr | 41.4 | -6.1 |
| hydroxyborane | C[Si](C)(C)C(Br)BO.[H][H] | 41.4 | -3.5 |
| nitrone | CN(CBr)OC[Si](C)(C)C | 27.9 | -11.4 |